Lowest calculated barriers found (gas phase, no zero-point energy; products apart)

Reactant: C[C@H]1PC[C@H]1C#CN
Product: C=CPCC=C=CN
Barrier: 47.2 ± 0.6 kcal/mol
Reaction energy: +2.6 ± 0.6 kcal/mol

Reactant: C[C@H]1PC[C@H]1C#CN
Product: C/C=C\C#CN.C=P
Barrier: 57.5 ± 2.1 kcal/mol
Reaction energy: +27.1 ± 0.6 kcal/mol

Reactant: C[C@H]1PC[C@H]1C#CN
Product: C=CC(C#CN)CP
Barrier: 59.3 ± 2.1 kcal/mol
Reaction energy: +8.9 ± 0.6 kcal/mol

Reactant: C[C@H]1PC[C@H]1C#CN
Product: C=CC#CN.CC=P
Barrier: 63.5 ± 2.1 kcal/mol
Reaction energy: +27.5 ± 0.6 kcal/mol

Reactant: C[C@H]1PC[C@H]1C#CN
Product: C[C@H]1PC[C@H]1C=C=N
Barrier: 74.6 ± 0.6 kcal/mol
Reaction energy: -11.2 ± 0.6 kcal/mol